Easiest calculated reactions found for C=C=CC, by partner (gas phase, no zero-point energy; reactants and products apart)

- hydroxyborane → C=CC(C)BO (barrier 15.3 ± 0.4 kcal/mol, reaction energy -42.4 ± 0.4 kcal/mol)
- cyclopentadiene → C/C=C1\C[C@@H]2C=C[C@H]1C2 (barrier 19.0 ± 0.4 kcal/mol, reaction energy -39.9 ± 0.4 kcal/mol)
- methylenetrimethylphosphorane → C=C1CP(C)(C)(C)C1C (barrier 19.3 ± 0.7 kcal/mol, reaction energy -21.8 ± 0.6 kcal/mol)
- methyl azide → C/C=C1\CN(C)N=N1 (barrier 20.1 ± 0.6 kcal/mol, reaction energy -42.5 ± 0.6 kcal/mol)
- imidazole → C/C=C1/C[C@@H]2C=N[C@H]1N2 (barrier 28.3 ± 0.7 kcal/mol, reaction energy -15.8 ± 0.6 kcal/mol)
- boron trifluoride → C/C=C(\F)CB(F)F (barrier 29.4 ± 0.6 kcal/mol, reaction energy 3.0 ± 0.6 kcal/mol)
- hydrogen chloride → C#CCC.Cl (barrier 33.7 ± 0.4 kcal/mol, reaction energy 0.6 ± 0.3 kcal/mol)
- furan → CC#CCC1C=COC1 (barrier 43.6 ± 0.4 kcal/mol, reaction energy -8.1 ± 0.4 kcal/mol)
- methanol → C/C=C(/C)OC (barrier 47.8 ± 0.3 kcal/mol, reaction energy -31.5 ± 0.3 kcal/mol)
- phosphine → C=C(P)CC (barrier 49.9 ± 0.3 kcal/mol, reaction energy -36.4 ± 0.4 kcal/mol)